Calculated reaction energies (gas phase, electronic energies; products apart; ±0.03 eV)

# CC/C=C(/N)NCC

| product | reaction energy (eV) |
|---|---|
| CC/C=C(/[NH-])[NH2+]CC | 1.73 |
| CC/C=C(/[NH3+])[N-]CC | 1.89 |

---

# CON/C(N)=N/CN

| product | reaction energy (eV) |
|---|---|
| C=O.N=C(N)NCN | -1.25 |
| CO/N=C(\N)NCN | -0.47 |
| CO/N=C(/[NH3+])[N-]CN | 1.41 |
| C=N.CONC(=N)N | 0.87 |

---

# C=C(Cl)N=C=C(S)CN

| product | reaction energy (eV) |
|---|---|
| NC/C(S)=C1\CC(Cl)=N1 | -0.28 |
| C=C(Cl)[NH+]=C=C([S-])CN | 0.87 |
| C=C(Cl)/N=C/C(=S)CN | -0.65 |
| C=C(Cl)NC#CS.C=N | 1.54 |
| C/C(Cl)=N/[C]/C(S)=C/N | 0.14 |
| C#CCl.N#CC(S)CN | 0.86 |
| C=CCl.N#CC(=S)CN | -0.08 |

---

# FC1=C[C@H]2C[C@H](F)[C@@H]1S2

| product | reaction energy (eV) |
|---|---|
| C=CF.Fc1ccsc1 | 0.49 |

---

# CC(C=N)C(C)(C)NS

| product | reaction energy (eV) |
|---|---|
| CC(C=N)C(C)(C)[NH2+][S-] | 0.34 |
| C/C=C/N.CC(C)=NS | 0.63 |
| C[C@H]1[C@@H](N)N(S)C1(C)C | -0.01 |

---

# FSC(F)=C1CC1

| product | reaction energy (eV) |
|---|---|
| FC(=S)C1(F)CC1 | -1.34 |
| F.FC(=S)C1=CC1 | 0.20 |
| C=C/C=C(\F)SF | -0.79 |
| FCCC1=C(F)S1 | 0.20 |